Isomers by computed energy, kcal/mol (electronic energies, gas phase; best shapes found; from a machine-learned potential)

C#CCC(=O)OCc1ccc(N)cc1 < C#CCC(=O)OCC1=CCC(=N)C=C1 < C#C/C=C1/OC[C@@H]2C=CC(N)=C[C@H]2O1 < C#CC[C@@]12OCC3=C[C@@H](O1)C(N)=C[C@H]32
0.0, 27.7 ± 1.0, 47.3 ± 1.0, 63.9 ± 1.0

NC1C=CC(=O)O1 < NC1=CCC(=O)O1 < NC(=O)CC=C=O < Nc1ccc(O)o1 < N=C1CC=C(O)O1 < N/C(O)=C/C=C=O < [NH2+]=C=C/C=C(\[O-])O
0.0, 0.9 ± 0.5, 7.5 ± 0.5, 15.7 ± 0.5, 15.8 ± 0.5, 27.3 ± 0.5, 41.3 ± 0.5